Loss of ethylene, calculated (gas phase, electronic energies; closed-shell steps only)

barrier in kcal/mol
- C/C=N\C(CC)CO → C=C.CC/N=C/CO: 61 ± 1
- CCOC(=O)CSC → C=C.CSCC(=O)O: 54 ± 1
- CCN=C=C(Cl)CF → C=C.N#CC(Cl)CF: 40 ± 1
- CCNC(Cl)=C=O → C=C.N=C(Cl)C=O: 53 ± 1
- C=C(CC)C(CC)NC → C=C.CC/C(C)=C\NC: 60 ± 1
- C=C/C=C/C(CC)SC → C=C.C=CC/C=C/SC: 66 ± 1
- CCOC1=CCC=NO1 → C=C.OC1=CCC=NO1: 69 ± 1
- CCOC1=CCC=NO1 → C=C.O=C1CCC=NO1: 42 ± 1
- CCO/C(N)=C(/CCl)C(C)N → C=C.CC(N)/C(CCl)=C(/N)O: 66 ± 1
- CCCC[SiH2]OC → C=C.CC[SiH2]OC: 93 ± 2